Calculated reactions, lowest barriers found (gas phase, electronic energies; products apart; closed-shell steps only; ±0.5 kcal/mol)

Reactant: C/C=C/C=N
Product: C=C/C=C\N
Barrier: 67 kcal/mol
Reaction energy: 3 kcal/mol

Reactant: C/C=C/C=N
Product: C=C/C=C/N
Barrier: 83 kcal/mol
Reaction energy: 2 kcal/mol

Reactant: C/C=C/C=N
Product: C#N.C=CC
Barrier: 110 kcal/mol
Reaction energy: 14 kcal/mol